Substituent effects on [R]C(CO)CP(C)C (loss of formaldehyde), calculated (gas phase, no zero-point energy; products apart; closed-shell steps only; lowest routes found; ±0.7 kcal/mol)

R = carboxymethyl: CP(C)CC(CO)CC(=O)O → C=O.CP(C)CCCC(=O)O

barrier, reaction energy (kcal/mol)
R = H, 92.3, 18.3
R = cyclobutyl, 92.8, 19.2
R = carboxymethyl, 93.3, 19.6
R = propargyl, 93.4, 19.7
R = dimethylamino, 93.8, 19.2
R = cyanomethyl, 96.1, 20.2